[1,3] shift of a group, calculated (gas phase, electronic energies; closed-shell steps only)

barrier, reaction energy in kcal/mol
CC(=O)[NH2+]CN=C=N → CC(=O)N(C#[NH+])CN: 15 ± 1, 2 ± 1
CC1=C(O)NC(=O)C1(C)Cl → CC1=C(C)C(O)(Cl)NC1=O: 22 ± 1, -7 ± 1
O=N[C@@]12C[C@@H]1CCP2Cl → ClP1CCC2CON=C21: 27 ± 2, -26 ± 1
C=C1OC1BN → NBC1CC1=O: 29 ± 2, -11 ± 1
[SiH3]C1=N[C@@H]2C[C@H]1N2 → [SiH3]C1=CNC2CN12: 39 ± 2, -7 ± 1
CCC1C/C1=C\O → C=C1[C@@H](O)[C@@H]1CC: 41 ± 2, 6 ± 1
[SiH3]C1=N[C@@H]2C[C@H]1N2 → [SiH3][C@]12N=CC[C@H]1N2: 41 ± 2, -15 ± 1
C=C1OCC(=O)C1S → O=C1C=C(CS)OC1: 47 ± 1, -11 ± 1
CCC1=C(C)C(F)CS1 → CCC1(F)SCC=C1C: 49 ± 1, -1 ± 1
C=C[C@@H]1N[C@]1(C)CCC → CCCC1(C)C=CCN1: 51 ± 2, -19 ± 1
N#CC1(PN)CC1 → NPN=C=C1CC1: 60 ± 1, 31 ± 1
CCC(C)(F)/C=C\OCON → CC[C@@](C)(F)[C@H](C=O)CON: 63 ± 1, -12 ± 1
CC#C[C@@](F)(CC)[C@@H](N)OC → CCC(=C=C(C)F)C(N)OC: 64 ± 1, 3 ± 1
OC1C=C(Br)CCC1 → OC1(Br)C=CCCC1: 71 ± 1, -4 ± 1
CC1(F)OC=C1N=O → CC1=C(N=O)C(F)O1: 73 ± 1, -2 ± 1